Isomers by computed energy, kJ/mol (gas phase, no zero-point energy; best shapes found; ±2 kJ/mol)

| isomer | energy |
|---|---|
| CN/C(C)=C/C=S | 0 |
| C=C(/C=C/S)NC | 40 |
| CNC1=CC(S)C1 | 72 |
| CN[C@@H]1C[C@H]2S[C@@H]12 | 92 |
| CN[C@]12C[C@H](C1)S2 | 129 |
| C[NH+]=C1CC([S-])C1 | 205 |